[R]CN=C=O with methyl vinyl ether (addition): computed barriers for 7 substituents R (gas phase, no zero-point energy; relative to separate molecules; lowest routes found; ±0.7 kcal/mol)

R = trifluoromethyl: C=COC.O=C=NCC(F)(F)F → COCCC(=O)/N=C\C(F)(F)F

| R | barrier (kcal/mol) | reaction energy (kcal/mol) |
|---|---|---|
| mercapto | 36.1 | -16.1 |
| chloro | 32.8 | -12.7 |
| trifluoromethyl | 38.0 | -3.1 |
| dimethylphosphino | 36.6 | -8.9 |
| H | 39.5 | -6.7 |
| cyano | 36.9 | -7.9 |
| fluoromethyl | 41.1 | -8.6 |